Calculated relative energies of isomers, kcal/mol (gas phase, no zero-point energy; best shapes found)

CC/C=C(/F)NC(C)=O < CC[C@@H]1O[C@H](C)N=C1F < C/C=N/C(F)C(=O)CC < C/C=C\C(F)=N/C(C)O < C=C/N=C(/F)C(O)CC < C/C=N/C(F)=C(\O)CC
0.0, 4.7 ± 0.6, 11.2 ± 0.6, 17.1 ± 0.6, 21.6 ± 0.6, 22.4 ± 0.6

---

N#CC(F)(Cl)C=O < N#C[C@@]1(F)O[C@H]1Cl < O=CN=C=C(F)Cl
0.0, 12.2 ± 0.5, 26.4 ± 0.5

---

C=C(C(=O)Cl)C(C)C=O < C=C(/C=C\Cl)C(=O)OC < ClC12OCC=C1CCO2 < COc1occc1CCl < C=C1C=COC1(Cl)OC < COC1(Cl)C/C1=C/C=O
0.0, 8.4 ± 0.7, 10.1 ± 0.7, 10.7 ± 0.7, 18.5 ± 0.7, 47.1 ± 0.7

---

CP(C)c1cc(=O)cco1 < CP1[C@@H]2C(=O)C=CO[C@@]21C < CP(C)C1=CC(O)=C=CO1
0.0, 11.7 ± 0.7, 45.2 ± 0.7

---

C/C=C(\N)C(=O)F < CCC(=N)C(=O)F < CCC1=NC1(O)F
0.0, 3.0 ± 0.5, 38.2 ± 0.5

---

Cc1ccnc(O)c1 < Cc1cc[nH]c(=O)c1 < CC1=CC=NC(=O)C1 < C=C1C=CNC(O)=C1 < C[C@@H]1[C@H]2C=NC(=O)[C@@H]12 < C=C(C=C=O)/C=C\N < CC1C=CNC1=C=O < C=C1C=C([O-])[NH+]=CC1
0.0, 0.1 ± 0.6, 23.0 ± 0.6, 28.0 ± 0.6, 34.6 ± 0.6, 50.8 ± 0.6, 53.0 ± 0.6, 53.5 ± 0.6

---

C=C1/C(=N/C)CCC1C < C=C1/C(=N/C)[C@@H](C)[C@@H]1C < C=CC(C)C(C)=C=NC
0.0, 20.0 ± 0.6, 27.3 ± 0.6

---

O=C=C1C=NN=CC1F < O=C1/C(=C\F)C2C=NN12 < O=C=C1[C@@H](F)[C@H]2N=N[C@@H]12
0.0, 32.7 ± 0.7, 38.7 ± 0.6

---

CC(C)(C=O)CO < CC(C)=COCO < C=C(C)COCO
0.0, 13.0 ± 0.3, 16.7 ± 0.3

---

O=c1ccoc(C(F)F)c1 < OC1=C=C(C(F)F)OC=C1 < OC1=C=COC(C(F)F)=C1 < C=COC(C=C=O)=C(F)F
0.0, 42.9 ± 0.7, 45.7 ± 0.7, 47.2 ± 0.7